Easiest reactions found, calculated (gas phase, electronic energies; products apart; machine-learned potential, ±0.5 kcal/mol)

# N=NC1(N)CN1

| product | barrier (kcal/mol) | reaction energy (kcal/mol) |
|---|---|---|
| N#N.N[C]CN | 30.9 | -29.9 |
| N#N.[NH3+][C-]1CN1 | 34.3 | 9.2 |
| CC(=N)N.N#N | 46.7 | -78.4 |
| N=NC(=N)CN | 56.0 | -11.4 |


# C#CN1C(O)(O)OPC1(C)C

| product | barrier (kcal/mol) | reaction energy (kcal/mol) |
|---|---|---|
| C=C=NC(C)(C)POC(=O)O | 27.9 | -23.7 |
| C#CNC(C)(C)POC(=O)O | 35.5 | -8.4 |
| C=C=NC(O)(O)OPC(=C)C | 46.5 | 3.8 |